Computed activation energies (electronic energies, gas phase; relative to separate molecules; closed-shell steps only)

C=NC[C@@](C)(N)[C@@H](C)C#CC
  C=NC.CC#CC(C)C(C)=N   barrier 52.0 ± 0.8 kcal/mol

---

NC=C1COC1.NSC(O)C=O
  N=CC1([C@@H](O)[C@@H](O)SN)COC1   barrier 28.2 ± 0.9 kcal/mol  (addition)
  C=C(C=N)CO[C@@H](O)[C@H](O)SN   barrier 32.5 ± 0.8 kcal/mol
  NS[C@@H](O)[C@@H](O)[C@H](N)C1=COC1   barrier 39.6 ± 0.8 kcal/mol  (addition)

---

C[C@@H](Br)[C@](C)(S)CBr
  C[C@H](S)[C@@](C)(Br)CBr   barrier 42.1 ± 0.6 kcal/mol
  C[C@@H](Br)[C@@](C)(Br)CS   barrier 47.9 ± 0.6 kcal/mol
  Br.C=CC(C)(S)CBr   barrier 59.1 ± 0.6 kcal/mol  (loss of hydrogen bromide)
  Br.CCC(=S)C(C)Br   barrier 65.0 ± 0.6 kcal/mol  (loss of hydrogen bromide)
  C/C(=C\Br)C(C)Br.S   barrier 67.8 ± 0.7 kcal/mol  (loss of hydrogen sulfide)
  C=C(CBr)C(C)Br.S   barrier 69.0 ± 2.1 kcal/mol  (loss of hydrogen sulfide)
  C/C(Br)=C(/C)CBr.S   barrier 70.0 ± 0.6 kcal/mol  (loss of hydrogen sulfide)
  Br.CC(=S)CC(C)Br   barrier 71.4 ± 0.6 kcal/mol  (loss of hydrogen bromide)
  CC(=S)CBr.CCBr   barrier 79.0 ± 0.6 kcal/mol
  CBr.CC(=S)C(C)Br   barrier 83.3 ± 0.6 kcal/mol  (loss of bromomethane)

---

COC(=S)ON.NC1=NCSC1
  COC(=S)ONC1(N)CSCN1   barrier 45.0 ± 0.9 kcal/mol  (addition)
  COC(ON)SN1CSC=C1N   barrier 57.4 ± 0.8 kcal/mol  (addition)

---

CC(CCS)CON
  C=C(C)CCS.NO   barrier 69.4 ± 0.6 kcal/mol
  C=CC(C)CON.S   barrier 73.9 ± 0.6 kcal/mol  (loss of hydrogen sulfide)
  C=S.CC(C)CON   barrier 81.5 ± 0.6 kcal/mol

---

CC1=CCC(O)CC1
  C=CC(C)CCC=O   barrier 62.0 ± 0.3 kcal/mol
  CC1=CC=CCC1.O   barrier 67.1 ± 0.3 kcal/mol  (loss of water)
  C[C@]12CC[C@H](CC1)O2   barrier 72.5 ± 0.3 kcal/mol
  C[C@@H]1CC[C@@H]2C[C@H]1O2   barrier 81.5 ± 0.3 kcal/mol
  CC/C(C)=C\CC=O   barrier 89.8 ± 0.3 kcal/mol
  C/C=C(/C)CCC=O   barrier 91.1 ± 0.3 kcal/mol

---

C=C(N)/N=N/C1=NN(C)CN1
  C=C(N)N/N=C1/N=[N+](C)C[N-]1   barrier 29.7 ± 2.2 kcal/mol  ([1,4] hydrogen shift)
  C=C(N)/N=N/C1=N[NH+](C)C[N-]1   barrier 58.7 ± 0.8 kcal/mol  (hydrogen shift)
  C=C(N)/N=N/C1[N-]N(C)C=[NH+]1   barrier 65.2 ± 0.8 kcal/mol  (hydrogen shift)
  CC(=N)/N=N/C1=NN(C)CN1   barrier 69.4 ± 0.8 kcal/mol  ([1,3] hydrogen shift)

---

CNC(C)NC
  C/C=N/C.CN   barrier 56.1 ± 0.4 kcal/mol  (loss of methylamine)
  C/N=C(\C)NC.[H][H]   barrier 73.9 ± 0.4 kcal/mol  (loss of hydrogen)